[1,3] hydrogen shift: 10 computed examples (electronic energies, gas phase; closed-shell steps only; ±0.6 kcal/mol)

barrier, reaction energy in kcal/mol
NC(=O)CCCOC(F)(F)F → N/C(O)=C/CCOC(F)(F)F: 70.1, +25.5
NC1NC(=O)CO1 → NC1N=C(O)CO1: 54.3, +11.1
CSCCCP(C)(C)=O → CSCCC=P(C)(C)O: 59.5, +38.1
CNC(=N)[C@]1(C)[SiH2]C[C@H]1C → C/N=C(/N)[C@]1(C)[SiH2]C[C@H]1C: 46.4, +3.2
CN=C=C(CN)CS → C[N+]#CC(CN)C[S-]: 45.7, +34.1
COC(=O)CCCC1CO1 → CO/C(O)=C\CCC1CO1: 75.6, +29.4
C=C[C@](C)(CC)S[C@@H](C)N=N → C=CC(C)(CC)S/C(C)=N/N: 65.6, -7.1
CS(=O)CCCC=O → C[S+](O)[CH-]CCC=O: 52.1, +28.9
CC(=O)CCCC[SiH3] → C/C(O)=C/CCC[SiH3]: 72.8, +9.6
CC(=O)NCCCN → C=C(O)NCCCN: 66.7, +23.8